Isomers, calculated energies in kcal/mol (gas phase, no zero-point energy; best shapes found; from a machine-learned potential)

isomer,energy
CC/C(NN)=C(/N)C=O,0.0
C=C(NN)C(=N)COC,22.1 ± 0.6
C=C(NN)/C(N)=C\OC,27.3 ± 0.6
CO/C=C([NH-])\C(C)=[NH+]/N,58.0 ± 2.1

isomer,energy
CN(C=O)C(=O)S,0.0
C=NC(O)(S)C=O,34.2 ± 0.5
CN(O)C(=S)C=O,54.3 ± 0.5
CNOC(=S)C=O,66.3 ± 0.5
CN1OC1(S)C=O,78.0 ± 0.5

isomer,energy
NC#CC/C=N/CC=O,0.0
C=NC(C=O)CC#CN,3.6 ± 0.6
NC#CC[C@@H]1[C@H]2CN1O2,77.2 ± 0.6

isomer,energy
C=CP1SC(O)([SiH2]F)CC1=C,0.0
C=C1C[C@@]2([SiH3])O[C@@](C)(F)P1S2,33.5 ± 0.8
O[C@@]1([SiH3])C=C2CC[C@H](F)P2S1,39.3 ± 0.8
C=C(F)P1SC(O)([SiH3])CC1=C,50.5 ± 0.8
C=C(C)P(SC(=O)[SiH3])C(=C)F,56.9 ± 0.8
C=C(F)P(O)C(=C)CC([SiH3])=S,62.4 ± 0.8
C=C(F)P(S)C(=C)CC(=O)[SiH3],63.6 ± 0.8
C=C(C)P(SC(O)=[SiH2])C(=C)F,87.1 ± 0.8
OC1([SiH3])CC2=P(=C(F)CC2)S1,89.5 ± 2.9
C=C(F)P(S)C(=C)CC(O)=[SiH2],90.3 ± 0.8

isomer,energy
COC(C)(F)CC#N,0.0
COCC(C)(F)C#N,14.4 ± 0.6
COC(C)(C#N)CF,14.5 ± 0.6
CC1(CF)[C]NCO1,42.2 ± 0.6

isomer,energy
COC(=O)[C@H]1CC[C@H](CCl)CC1,0.0
C=CC(CCCCCl)C(=O)OC,23.9 ± 0.8
COC(O)=C1CCC(CCl)CC1,28.4 ± 0.8

isomer,energy
CCC#C/C(S)=C/O,0.0
CC/C(C#CS)=C/O,0.7 ± 0.6
CCC1=C([C]S)C1O,58.3 ± 0.6

isomer,energy
C/C=C(\O)C(=O)F,0.0
CCC(=O)C(=O)F,1.2 ± 0.5
C=C/C(O)=C(\O)F,30.9 ± 0.5
C[C@@H]1C(=O)[C@@]1(O)F,47.0 ± 0.5

isomer,energy
C[C@@H]1C=N[C@@H]2S[C@H]12,0.0
S=CC1CCC=N1,3.3 ± 0.5
C/C=C\N=C/C=S,19.3 ± 0.5

isomer,energy
CC(=O)O[C@H]1CC[C@H](S)CC1,0.0
CC(=O)OC[C@@H]1CC[C@@H](S)C1,8.7 ± 0.8
CCC(CCC=S)OC(C)=O,20.7 ± 0.8